Loss of isocyanic acid: 7 computed examples (gas phase, no zero-point energy; closed-shell steps only; ±0.7 kcal/mol)

(barrier; kcal/mol)
Cc1sncc1CC(N)=O → C=C1C=NSC1C.N=C=O: 71
N#COC(=O)CC(=O)O → N=C=O.O=C=CC(=O)O: 36
Cc1sncc1CC(N)=O → Cc1cnsc1C.N=C=O: 86
CC(C#CC(=N)O)CO → C#CC(C)CO.N=C=O: 74
N#CON1CP1CS → N=C=O.SCP1C=N1: 13
COC(=C=CN)COC(N)=O → COC(=C=CN)CO.N=C=O: 63
NC(=O)OC(=O)CC(=O)O → N=C=O.O=C(O)CC(=O)O: 22